Computed activation energies (electronic energies, gas phase; from a machine-learned potential, ±0.7 kcal/mol)

reactant: CC(C(O)=S)C(=C=O)CO
product: CC(C(=O)S)C(=C=O)CO
barrier: 31 kcal/mol

reactant: CC(C(O)=S)C(=C=O)CO
product: CC1=C(CO)C(=O)SC1O
barrier: 32 kcal/mol

reactant: CC(C(O)=S)C(=C=O)CO
product: C=C1C(=O)SC(=O)C1C.O
barrier: 36 kcal/mol

reactant: CC(C(O)=S)C(=C=O)CO
product: C[C@@H]1C(=C=O)CO[C@]1(O)S
barrier: 41 kcal/mol

reactant: CC(C(O)=S)C(=C=O)CO
product: C[C@@H]1/C(=C\O)C(=O)S[C@@H]1O
barrier: 61 kcal/mol